[1,2] hydrogen shift, calculated (gas phase, electronic energies; closed-shell steps only)

barrier, reaction energy in kJ/mol
CC1=CC(C)N(C)NC1>>CC1=CC(C)N(C)[NH2+][CH-]1  350 ± 3  +204 ± 3
CC(C)(C)/C(N)=N/N>>CC(C)(C)/C(N)=[NH+]/[NH-]  266 ± 2  +107 ± 2
C=C=C1N=NCOC1(O)CC>>C=C=C1[N-][NH+]=COC1(O)CC  237 ± 3  +37 ± 3
C=C(C)C(C)(C(C)=O)N(C)O>>C=C(C)C(C)(C(C)=O)[NH+](C)[O-]  191 ± 3  +68 ± 3
CC1(C)N[C@@H]1[C@@H](F)S>>CC1(C)[NH2+][C-]1C(F)S  268 ± 2  +188 ± 2
C/N=C(\C)[C@@H]1[C@@H](N)N1C>>C/N=C(\C)[C-]1C(N)[NH+]1C  248 ± 3  +129 ± 3
CCC(C)(C)/C=N/S>>CCC(C)(C)/C=[NH+]/[S-]  203 ± 2  +24 ± 2
CB1CNCC(C)=C1N>>C[B-]1=C(N)C(C)C=[NH+]C1  207 ± 3  +149 ± 3
CSC(F)C=[N+]([O-])[O-]>>[CH2-][SH+]C(F)C=[N+]([O-])[O-]  376 ± 3  +223 ± 2
O=C1C=CNNS1>>[O-]C1=CCN=[NH+]S1  266 ± 2  +223 ± 9
C=C1CN=NC/C1=C(\C)O>>C=C1C[N-][NH+]=C/C1=C(\C)O  245 ± 3  +25 ± 3
CSC12SCN1NCN2O>>CSC12SCN1NC[NH+]2[O-]  388 ± 3  +90 ± 3